Calculated barriers (electronic energies, gas phase; from a machine-learned potential, ±3 kJ/mol)

C[C@H:1]1C[C@H](Br)[C:2](F)=C=N1 → C[C:1]1=N[C][C@H:2](F)[C@@H](Br)C1 ([1,4] hydrogen shift): broken C1-H3; formed C2-H3; barrier 197 kJ/mol

C[C@@H:1]1N=C=[C:4](F)[C@@H:3](Br)[CH2:2]1 → Br[CH:3]=[CH2:2].C/[CH:1]=N\C#[C:4]F (retro-[4+2] cycloaddition): broken C1-C2, C3-C4; barrier 249 kJ/mol